Easiest reactions found, calculated (gas phase, no zero-point energy; reactants and products apart; closed-shell steps only; machine-learned potential)

Start: COC(C#CCO)OC
→ C=O.COC=C=CCO: activation energy 2.15 ± 0.02 eV   ΔE = 0.52 ± 0.02 eV
→ COC=C=C(CO)OC: activation energy 2.89 ± 0.02 eV   ΔE = -0.04 ± 0.02 eV
→ COC(/C=C1\CO1)OC: activation energy 3.51 ± 0.02 eV   ΔE = 0.15 ± 0.02 eV
→ C#CC(OC)OC.C=O: activation energy 3.64 ± 0.02 eV   ΔE = 0.94 ± 0.02 eV
→ C.COC(=O)C#CCO: activation energy 4.39 ± 0.02 eV   ΔE = -0.79 ± 0.02 eV
Start: CC1=CCCCC1F
→ CC1=CCCC=C1.F: activation energy 2.49 ± 0.02 eV   ΔE = 0.56 ± 0.03 eV
→ C=C[C@H](C)[C@@H](F)C=C: activation energy 4.02 ± 0.02 eV   ΔE = 1.13 ± 0.02 eV
→ C=CCC/C(C)=C/F: activation energy 4.09 ± 0.03 eV   ΔE = 1.12 ± 0.02 eV
Start: CC1=C(Br)CC12CC2
→ C=C(Br)C(C)=C1CC1: activation energy 1.88 ± 0.02 eV   ΔE = 0.19 ± 0.02 eV
→ CCC1=CC(Br)=C1C: activation energy 3.05 ± 0.03 eV   ΔE = 1.09 ± 0.02 eV
→ C=C1CCC(Br)=C1C: activation energy 3.31 ± 0.09 eV   ΔE = -1.57 ± 0.02 eV
→ C=C=C(Br)CC1CC1: activation energy 3.63 ± 0.09 eV   ΔE = 0.42 ± 0.02 eV
Start: CC(C)N1C[C@H]2OCN[C@@H]1O2
→ CC(C)NCC1OC=NCO1: activation energy 2.04 ± 0.03 eV   ΔE = -0.09 ± 0.03 eV
→ CC(C)N1C=COC1NCO: activation energy 2.78 ± 0.03 eV   ΔE = 0.25 ± 0.03 eV
→ C1N[C@H]2NC[C@@H](O1)O2.C=CC: activation energy 3.13 ± 0.03 eV   ΔE = 1.02 ± 0.03 eV
→ CC(C)N1[C@@H]2CO[C@H]1NCO2: activation energy 3.96 ± 0.03 eV   ΔE = 0.07 ± 0.03 eV
→ CCCN1C[C@H]2OCN[C@@H]1O2: activation energy 4.92 ± 0.04 eV   ΔE = 0.06 ± 0.03 eV
Start: CN1OCOCCS1
→ C=NSCCOCO: activation energy 2.35 ± 0.09 eV   ΔE = -1.10 ± 0.02 eV
→ C=CSN(C)OCO: activation energy 2.87 ± 0.02 eV   ΔE = 0.39 ± 0.03 eV
→ C1COCO1.CN=S: activation energy 3.46 ± 0.02 eV   ΔE = 0.34 ± 0.09 eV
Start: C/C(C=S)=C/N.ClC1O[SiH2]1
→ C/C(=C\S)[C@H](N)[Si@@H]1O[C@H]1Cl: activation energy 1.63 ± 0.03 eV   ΔE = -0.64 ± 0.03 eV
→ C/C(=C\S)[C@H](N)[Si@H]1O[C@H]1Cl: activation energy 1.70 ± 0.03 eV   ΔE = -0.65 ± 0.03 eV